Calculated barriers (electronic energies, gas phase; relative to separate molecules; from a machine-learned potential, ±4 kJ/mol)

From C=P.COC(=O)Cc1cccs1
  CO/C(=C/c1cccs1)OPC   activation energy 124 kJ/mol  (addition)
  C=PC1(CC(=O)OC)C=CCS1   activation energy 163 kJ/mol  (addition)
  C=POC(Cc1cccs1)OC   activation energy 193 kJ/mol  (addition)
  C=POC.O=CCc1cccs1   activation energy 217 kJ/mol
  CCPOC(=O)Cc1cccs1   activation energy 300 kJ/mol